Calculated reactions, lowest barriers found (gas phase, no zero-point energy; relative to separate molecules)

# CC(=O)O.N#CCBr
  CC(=O)OC(=N)CBr   reaction energy -19 ± 2 kJ/mol, activation energy 87 ± 2 kJ/mol  (addition)
  C=C(O)OC(=N)CBr   reaction energy 67 ± 2 kJ/mol, activation energy 186 ± 2 kJ/mol  (addition)
  CC(O)(O)N=C=CBr   reaction energy 122 ± 2 kJ/mol, activation energy 196 ± 2 kJ/mol  (addition)

* * *

# N#CCBr.O=[O+][O-]
  BrCC1=NOOO1   reaction energy -84 ± 2 kJ/mol, activation energy 77 ± 2 kJ/mol  ([3+2] cycloaddition)
  N#CC(Br)OOO   reaction energy -163 ± 2 kJ/mol, activation energy 109 ± 9 kJ/mol  (addition)